Calculated reactions, lowest barriers found (gas phase, no zero-point energy; products apart, ions in contact; closed-shell steps only; from a machine-learned potential)

reactant: C=C(C)SON(C)OO
product: C=C(C)[S+]=O.CNO[O-]
barrier: 41.7 ± 0.7 kcal/mol
reaction energy: +11.6 ± 2.1 kcal/mol

* * *

reactant: C=C(C)C(Cl)C(N=S)=C(C)C
product: C=C(C)/C(=N\S)C(Cl)C(=C)C
barrier: 17.6 ± 2.1 kcal/mol
reaction energy: -10.9 ± 2.1 kcal/mol

* * *

reactant: CCN1COC2=C1CNB2C
product: C=C.CB1NCC2=NCOC12
barrier: 54.2 ± 0.8 kcal/mol
reaction energy: +18.6 ± 0.8 kcal/mol

reactant: CCN1COC2=C1CNB2C
product: CC[N+]1=COC2=[B-](C)NCC21
barrier: 68.1 ± 0.8 kcal/mol
reaction energy: +37.3 ± 0.8 kcal/mol

reactant: CCN1COC2=C1CNB2C
product: CC[N+]1=C2CN=[B-](C)C2OC1
barrier: 77.5 ± 0.8 kcal/mol
reaction energy: +39.1 ± 0.8 kcal/mol